Calculated reaction energies (gas phase, electronic energies; products apart; closed-shell steps only; from a machine-learned potential, ±2 kJ/mol)

FC(Cl)(Cl)C1CC1
1. F[C-]([Cl+]Cl)C1CC1; ΔE = 235 kJ/mol  ([1,2] shift of a group)
2. Cl.FC(Cl)=C1CC1; ΔE = 126 kJ/mol  (loss of hydrogen chloride)
3. C=CCC(F)(Cl)Cl; ΔE = -21 kJ/mol
4. C=C(C)C(F)(Cl)Cl; ΔE = -26 kJ/mol
5. ClC(Cl)=C1CC1.F; ΔE = 107 kJ/mol  (loss of hydrogen fluoride)
6. ClC1(Cl)[C@H]2C[C@H]21.F; ΔE = 133 kJ/mol  (loss of hydrogen fluoride)
7. FCCC=C(Cl)Cl; ΔE = -14 kJ/mol
8. FC1CCC1(Cl)Cl; ΔE = -14 kJ/mol
C=CC#CC(=O)SS
1. C=CC#CC(O)=S=S; ΔE = 16 kJ/mol  ([1,4] hydrogen shift)
2. C=C=C=C=C(O)SS; ΔE = 132 kJ/mol  ([1,5] hydrogen shift)
CC(=O)/C(C)=N/N(C)CBr
1. C/N=C/Br.CC(=N)C(C)=O; ΔE = 11 kJ/mol
2. C=NC.CC(=O)/C(C)=N\Br; ΔE = 109 kJ/mol
3. C=C(O)/C(C)=N/N(C)CBr; ΔE = 30 kJ/mol  ([1,3] hydrogen shift)